Calculated reactions, lowest barriers found (electronic energies, gas phase; relative to separate molecules; products apart, ions in contact; closed-shell steps only; from a machine-learned potential, ±0.7 kcal/mol)

C/C=C/NN.PCNBr
* CCC(NN)PCNBr, Ea = 37.3 kcal/mol, reaction energy -18.8 kcal/mol  (addition)
NC(=O)C1=CC1.[SiH4]
* NC(O[SiH3])=C1CC1, Ea = 27.6 kcal/mol, reaction energy -44.2 kcal/mol  (addition)
* C=C(C[SiH3])C(N)=O, Ea = 38.9 kcal/mol, reaction energy -64.7 kcal/mol
* NC(=O)[C@H]1C[C@@H]1[SiH3], Ea = 39.5 kcal/mol, reaction energy -60.3 kcal/mol  (addition)
C1=CCC=C1.CS(=O)(=O)C1=CC1
* CS(=O)(=O)[C@H]1C[C@@H]1C1C=CC=C1, Ea = 16.3 kcal/mol, reaction energy -56.8 kcal/mol  (addition)
* CS(=O)(=O)C1=C[C@H]1[C@H]1C=CCC1, Ea = 51.6 kcal/mol, reaction energy -21.4 kcal/mol  (addition)
* O=S(=O)(CC1C=CCC1)C1=CC1, Ea = 54.5 kcal/mol, reaction energy -19.4 kcal/mol  (addition)
* C=S(=O)(OC1CC=CC1)C1=CC1, Ea = 61.7 kcal/mol, reaction energy 33.3 kcal/mol  (addition)
* CS1(=O)(C2=CC2)OC2C=CC1C2, Ea = 69.7 kcal/mol, reaction energy 45.3 kcal/mol  ([4+2] cycloaddition)
C=C(OC#N)C(N)(O)CO
* C=C(OC#N)C(=O)CO.N, Ea = 41.9 kcal/mol, reaction energy 14.2 kcal/mol  (loss of ammonia)
* C#CC(N)(O)CO.N=C=O, Ea = 47.9 kcal/mol, reaction energy 9.9 kcal/mol  (loss of isocyanic acid)
* C=C1OC(=N)NC1(O)CO, Ea = 57.3 kcal/mol, reaction energy -26.5 kcal/mol
* C=C1OC(=N)OC1(N)CO, Ea = 61.7 kcal/mol, reaction energy -20.4 kcal/mol
* C=C(OC#N)C(=N)CO.O, Ea = 63.0 kcal/mol, reaction energy 14.6 kcal/mol  (loss of water)
* C=COC#N.NC(=O)CO, Ea = 68.5 kcal/mol, reaction energy 1.4 kcal/mol
* C=C1OC(=N)[C@H](O)[C@]1(N)O, Ea = 83.5 kcal/mol, reaction energy -22.5 kcal/mol
C#CCC1=CC1.N
* C#CC[C-]1CC1[NH3+], Ea = 33.4 kcal/mol, reaction energy 29.3 kcal/mol  (addition)
* [NH3+]/C=[C-]/CC1=CC1, Ea = 42.3 kcal/mol, reaction energy 36.8 kcal/mol  (addition)
* C=C(N)CC1=CC1, Ea = 69.8 kcal/mol, reaction energy -34.9 kcal/mol  (addition)
C=CC/C(OCOC)=[S+]/C
* C=CC/C(OC)=[S+]/C.C=O, Ea = 61.7 kcal/mol, reaction energy 4.5 kcal/mol  (loss of formaldehyde)